Lowest calculated barriers found (gas phase, electronic energies; reactants and products apart; closed-shell steps only; machine-learned potential)

Nc1ccc(/C=C/[O-])cc1
  Nc1ccc(/C=[C-]/O)cc1   barrier 70.4 ± 0.7 kcal/mol, ΔE 40.1 ± 0.7 kcal/mol
  Nc1c[c-]c(/C=C/O)cc1   barrier 86.9 ± 0.7 kcal/mol, ΔE 49.0 ± 0.7 kcal/mol
  [CH-]=COc1ccc(N)cc1   barrier 121.0 ± 0.9 kcal/mol, ΔE 59.3 ± 0.7 kcal/mol

C=C(N)/C=N/N.C=C1NC1(N)S
  C[C@@](N)(/C=N/N)CC1=N[C@@]1(N)S   barrier 23.3 ± 0.9 kcal/mol, ΔE -27.3 ± 0.8 kcal/mol

NCOC(O)NP
  NCO.O=CNP   barrier 38.4 ± 0.5 kcal/mol, ΔE 0.5 ± 0.5 kcal/mol
  NCOC=O.NP   barrier 44.2 ± 0.5 kcal/mol, ΔE -0.6 ± 0.5 kcal/mol
  C=N.OC(O)NP   barrier 52.0 ± 0.5 kcal/mol, ΔE 17.9 ± 0.5 kcal/mol
  NCO.O/C=N/P   barrier 55.8 ± 0.5 kcal/mol, ΔE 12.6 ± 0.5 kcal/mol
  NCO/C=N/P.O   barrier 57.8 ± 0.5 kcal/mol, ΔE 9.3 ± 0.5 kcal/mol
  N=COCN.OP   barrier 59.0 ± 0.5 kcal/mol, ΔE 8.5 ± 0.5 kcal/mol

C=C(N)C(N)O
  C=C(N)C=O.N   barrier 38.2 ± 0.4 kcal/mol, ΔE 6.7 ± 0.4 kcal/mol
  C[C@@]1(N)O[C@@H]1N   barrier 41.3 ± 0.4 kcal/mol, ΔE 9.1 ± 0.4 kcal/mol
  C=C(N)C=N.O   barrier 52.6 ± 0.4 kcal/mol, ΔE 12.2 ± 0.4 kcal/mol
  C[C@@]1(N)N[C@@H]1O   barrier 53.9 ± 0.4 kcal/mol, ΔE 13.1 ± 0.4 kcal/mol

C/C(=N\S)C(F)OCN
  C/C(=N\S)C(O)F.C=N   barrier 50.9 ± 0.6 kcal/mol, ΔE 17.1 ± 0.6 kcal/mol
  C/C(=[NH+]\[S-])C(F)OCN   barrier 52.7 ± 0.6 kcal/mol, ΔE 6.0 ± 0.6 kcal/mol
  C/C(=C\F)NS.NC=O   barrier 63.2 ± 0.6 kcal/mol, ΔE 9.0 ± 0.6 kcal/mol
  C/C(=C\F)N=S.NCO   barrier 75.0 ± 0.6 kcal/mol, ΔE 37.4 ± 2.1 kcal/mol

COC/C=C\N(C)O
  C=[N+]([O-])/C=C\COC.[H][H]   barrier 61.6 ± 0.6 kcal/mol, ΔE 34.3 ± 0.6 kcal/mol

CC/N=C(/Br)C(O)=S
  CC/N=C(/Br)C(=O)S   barrier 30.8 ± 0.6 kcal/mol, ΔE -2.1 ± 0.6 kcal/mol
  C/C=N/C(Br)=C(/O)S   barrier 37.7 ± 0.6 kcal/mol, ΔE 5.0 ± 0.6 kcal/mol
  C/C=N\[C@@]1(Br)S[C@@H]1O   barrier 55.4 ± 0.6 kcal/mol, ΔE 11.1 ± 0.6 kcal/mol
  C=N/C(Br)=C(/O)SC   barrier 70.1 ± 0.6 kcal/mol, ΔE 15.4 ± 0.6 kcal/mol

O=C=C1CCCC1O
  O=CCCCC#CO   barrier 46.3 ± 0.3 kcal/mol, ΔE 34.7 ± 0.3 kcal/mol
  O=C=CCCCC=O   barrier 56.1 ± 0.3 kcal/mol, ΔE 7.1 ± 0.3 kcal/mol
  O.O=C=C1C=CCC1   barrier 65.0 ± 0.3 kcal/mol, ΔE 11.4 ± 0.3 kcal/mol
  CCCC(=C=O)C=O   barrier 86.8 ± 0.3 kcal/mol, ΔE -1.4 ± 0.3 kcal/mol